Calculated reaction energies (electronic energies, gas phase; products apart; closed-shell steps only; ±0.7 kcal/mol)

reactant: C=C1CN=C(Cl)C(O)C1
product: C=C1C=NC(Cl)=CC1.O
reaction energy: 12.1 kcal/mol

reactant: C=C1CN=C(Cl)C(O)C1
product: O[C@H]1C[C@@H]2C[C@@H]2N=C1Cl
reaction energy: 7.5 kcal/mol

reactant: C=C1CN=C(Cl)C(O)C1
product: C=C1CN(/C(Cl)=C\O)C1
reaction energy: 33.7 kcal/mol

reactant: C=C1CN=C(Cl)C(O)C1
product: C=C1CN=C2OC2C1.Cl
reaction energy: 56.0 kcal/mol

reactant: C=C1CN=C(Cl)C(O)C1
product: C=C=C.C=N/C(Cl)=C/O
reaction energy: 54.6 kcal/mol

reactant: C=C1CN=C(Cl)C(O)C1
product: C=C(CC=O)C/N=C/Cl
reaction energy: 15.0 kcal/mol

reactant: C=C1CN=C(Cl)C(O)C1
product: C=C(C)C/N=C(/Cl)C=O
reaction energy: 16.9 kcal/mol

reactant: NCC(=O)/C(Br)=C1/CSCN1
product: NC/C(O)=C(\Br)C1=NCSC1
reaction energy: 3.3 kcal/mol

reactant: NCC(=O)/C(Br)=C1/CSCN1
product: C=N/C(CS)=C(/Br)C(=O)CN
reaction energy: 28.0 kcal/mol

reactant: NCC(=O)/C(Br)=C1/CSCN1
product: C=C(NC=S)C(Br)C(=O)CN
reaction energy: 11.8 kcal/mol

reactant: N[C@]12CCC[C@H](O)[C@@]1(O)C2
product: C[C@@]1(O)C(N)=CCC[C@@H]1O
reaction energy: -14.9 kcal/mol

reactant: N[C@]12CCC[C@H](O)[C@@]1(O)C2
product: C[C@@]1(N)CCC[C@H](O)C1=O
reaction energy: -22.0 kcal/mol

reactant: N[C@]12CCC[C@H](O)[C@@]1(O)C2
product: C[C@@]1(O)C(=N)CCC[C@@H]1O
reaction energy: -20.2 kcal/mol

reactant: N[C@]12CCC[C@H](O)[C@@]1(O)C2
product: CCC[C@]1(N)C[C@]1(O)C=O
reaction energy: 9.2 kcal/mol

reactant: N[C@]12CCC[C@H](O)[C@@]1(O)C2
product: N[C@@]1(CCCC=O)C[C@H]1O
reaction energy: 16.9 kcal/mol